Isomers by computed energy, kJ/mol (electronic energies, gas phase; best shapes found; machine-learned potential)

| isomer | energy |
|---|---|
| CN(C)CC(=O)O[O-] | 0 |
| CN(C)/C=C(/[O-])OO | 33 ± 2 |
| CN(C)/C=C(\[O-])OO | 33 ± 2 |
| C[N-]CC(=O)OOC | 138 ± 2 |

---

| isomer | energy |
|---|---|
| C=C(C)C(=C)C(C)=O | 0 |
| C=C(C)/C(C)=C/C=O | 3 ± 1 |
| C=C=C(C)CCC=O | 77 ± 1 |
| C=C(C)C(=C)C1CO1 | 110 ± 1 |
| CC1=C(C2CO2)CC1 | 141 ± 1 |

---

| isomer | energy |
|---|---|
| CC1(F)CCCCC1 | 0 |
| CC1(CF)CCCC1 | 48 ± 2 |
| CCCC/C(C)=C\F | 110 ± 2 |
| CCCC/C(C)=C/F | 110 ± 2 |

---

| isomer | energy |
|---|---|
| C[C@@H]1N(S)CC(N)=C[Si@H]1C | 0 |
| C[C@@H]1N(S)CC(=N)C[Si@H]1C | 10 ± 3 |
| CC1[NH+](S)CC(N)=C[Si-]1C | 266 ± 3 |